Isomers by computed energy, kcal/mol (gas phase, no zero-point energy; best shapes found; from a machine-learned potential, ±0.6 kcal/mol)

isomer,energy
C=N/C=C/CC(C)=O,0
C=CC(CC=O)N=C,9
C=N/C=C/C=C\CO,14
C/N=C/C=C\C1CO1,25
C=N/C=C/CC1CO1,28
C/N=C/[C@@H]1C[C@]12CO2,42
C/N=C/[C@@H]1C[C@@]12CO2,42

isomer,energy
O=C[C@@H]1CC[C@]2(CS2)C1,0
OC1C=CC(CS)=CC1,5
C=CC1(CCC=O)CS1,18
C=C/C(=C/C=C\O)CS,19
C/C=C(\C=S)C/C=C\O,22
C=CC1(C/C=C\O)CS1,24
C=CC(O)C/C=C1\CS1,34
C=C=C(CS)C/C=C\O,39

isomer,energy
CO[C@@H](N)[C@@H]1SCC[C@H]1O,0
CCS[C@H](C=O)[C@H](N)OC,11
COC(N)CSCCC=O,12
CO/C(N)=C\C(O)CCS,16

isomer,energy
FC1NCC=C1Cl,0
C=CC(=N)C(F)Cl,11
F/C=C1\NCC1Cl,27
FC(Cl)C1=CCN1,30

isomer,energy
CC1(C=O)CCCCO1,0
C[C@@H]1CC[C@@H](C=O)CO1,1
C[C@@]12CCC[C@@H](O1)[C@H]2O,11
C=CCCC(C)(O)C=O,12
C=C(C=O)CCCCO,13
CC1(CCCC=O)CO1,22

isomer,energy
CCCC1(N)CC=CS1,0
C/C=C\SC(=N)CCC,12
CCCC(=N)CCC=S,14
CCCC(=N)C/C=C\S,14
CC/C=C(/N)CCC=S,18